Computed reactions and their energies (gas phase, electronic energies; reactants and products apart; closed-shell steps only)

reactant: C=C(C=O)CP.NC1=NOSS1
product: CC(C=O)(CP)N1OSSC1=N
reaction energy: -37 ± 4 kJ/mol

reactant: C=C(C=O)CP.NC1=NOSS1
product: NC1SSON1C/C(C=O)=C\P
reaction energy: -9 ± 4 kJ/mol

reactant: C=C(C=O)CP.NC1=NOSS1
product: O=CC(CP)CNC1=NOSS1
reaction energy: -58 ± 4 kJ/mol

* * *

reactant: CC#CC1CCCN1
product: C#CC.C1=NCCC1
reaction energy: +68 ± 2 kJ/mol

reactant: CC#CC1CCCN1
product: CC#CC1[CH-]CC[NH2+]1
reaction energy: +290 ± 2 kJ/mol

reactant: CC#CC1CCCN1
product: CC#CC1C[CH-]C[NH2+]1
reaction energy: +299 ± 2 kJ/mol

reactant: CC#CC1CCCN1
product: CC1=C=CNCCC1
reaction energy: +39 ± 2 kJ/mol

reactant: CC#CC1CCCN1
product: C/C=C1\C2CCCN12
reaction energy: +15 ± 2 kJ/mol

reactant: CC#CC1CCCN1
product: CC#C/C=N/CCC
reaction energy: +34 ± 2 kJ/mol

reactant: CC#CC1CCCN1
product: C=NC(C#CC)CC
reaction energy: +48 ± 2 kJ/mol

* * *

reactant: N[C@@]12SC[C@@H]1S[SiH2]S2
product: NC(=S)C1CS[SiH2]S1
reaction energy: -61 ± 2 kJ/mol

reactant: N[C@@]12SC[C@@H]1S[SiH2]S2
product: N=C1S[SiH2]SC1CS
reaction energy: -8 ± 2 kJ/mol

reactant: N[C@@]12SC[C@@H]1S[SiH2]S2
product: C=CS[SiH2]SC(N)=S
reaction energy: +18 ± 2 kJ/mol

* * *

reactant: CC1[C@@H]2C(=O)[C@@H]12
product: C/C=C\C=C=O
reaction energy: -101 ± 1 kJ/mol

reactant: CC1[C@@H]2C(=O)[C@@H]12
product: C/C=C/C=C=O
reaction energy: -102 ± 1 kJ/mol

reactant: CC1[C@@H]2C(=O)[C@@H]12
product: C[C@@H]1C2=C(O)[C@H]21
reaction energy: +153 ± 1 kJ/mol

reactant: CC1[C@@H]2C(=O)[C@@H]12
product: C[C@H]1C2=C(O)[C@H]21
reaction energy: +157 ± 1 kJ/mol

* * *

reactant: [O-]OCc1ccccc1
product: C1=C[C-]2COOC2C=C1
reaction energy: +85 ± 2 kJ/mol

reactant: [O-]OCc1ccccc1
product: [O-]C(O)c1ccccc1
reaction energy: -299 ± 2 kJ/mol

* * *

reactant: [O-]OCc1ccc(F)cc1
product: [O-]C(O)c1ccc(F)cc1
reaction energy: -300 ± 3 kJ/mol

reactant: [O-]OCc1ccc(F)cc1
product: FC12C=CC(=C[CH-]1)COO2
reaction energy: +225 ± 3 kJ/mol